Calculated reactions, lowest barriers found (gas phase, electronic energies; products apart; closed-shell steps only; ±4 kJ/mol)

C=CCc1c[nH]c2ccccc12

| product | barrier (kJ/mol) | reaction energy (kJ/mol) | kind |
|---|---|---|---|
| C1=C[C@@H]2c3ccccc3N[C@@H]2C1 | 309 | -6 |  |
| C/C=C/c1c[nH]c2ccccc12 | 323 | -16 | [1,3] hydrogen shift |
| C=C/C=C1/CNc2ccccc21 | 363 | 51 | [1,3] hydrogen shift |

c1ccc2c(C3CCC3)c[nH]c2c1

| product | barrier (kJ/mol) | reaction energy (kJ/mol) | kind |
|---|---|---|---|
| c1ccc2c(c1)=NCC=2C1CCC1 | 224 | 112 | hydrogen shift |
| C=CCCc1c[nH]c2ccccc12 | 292 | -13 |  |

O=C(O)c1c[nH]c2ccccc12

| product | barrier (kJ/mol) | reaction energy (kJ/mol) | kind |
|---|---|---|---|
| O=C=O.c1ccc2[nH]ccc2c1 | 274 | 3 | loss of carbon dioxide |